Calculated reactions, lowest barriers found (gas phase, electronic energies; reactants and products apart; closed-shell steps only; machine-learned potential, ±0.8 kcal/mol)

reactant: C=CSC(=S)Br.CCPON
product: CCP(ON)C(C)SC(=S)Br
barrier: 31.0 kcal/mol
reaction energy: -32.0 kcal/mol

reactant: C=CSC(=S)Br.CCPON
product: CCPONCCSC(=S)Br
barrier: 39.8 kcal/mol
reaction energy: -26.0 kcal/mol

reactant: C=CSC(=S)Br.CCPON
product: CCP(CCSC(=S)Br)ON
barrier: 61.8 kcal/mol
reaction energy: -35.5 kcal/mol

reactant: CCCO/N=C(/Cl)C=O
product: CCCO/C=C(/Cl)N=O
barrier: 67.3 kcal/mol
reaction energy: 17.4 kcal/mol

reactant: C/N=C(\CSC)CC(C)=O
product: C=C(CC(C)=O)NC.C=S
barrier: 49.1 kcal/mol
reaction energy: 26.7 kcal/mol

reactant: C/N=C(\CSC)CC(C)=O
product: C=C(O)C/C(CSC)=N/C
barrier: 70.6 kcal/mol
reaction energy: 12.8 kcal/mol